Loss of hydrogen bromide: 10 computed examples (gas phase, electronic energies; products apart; closed-shell steps only; ±0.6 kcal/mol)

barrier, reaction energy in kcal/mol
Br[C@H]1NN[C@H]2C[C@@H]12 → Br.C1=NN[C@H]2C[C@@H]12: 11, 5
C[C@H](O)[Si@@](C)(O)[C@H](C)C(=O)Br → Br.CC(=C=O)[Si@](C)(O)[C@H](C)O: 28, 24
C=CNC(Br)C(=O)O → Br.C=C/N=C/C(=O)O: 30, 20
C=C[C@H](N=C)N(C)[C@H](C)Br → Br.C=CC(N=C)N(C)C=C: 30, 25
O=C1CC=CC(Br)O1 → Br.O=c1cccco1: 32, 7
COC(Br)=C=C(Cl)C(C)C → Br.COC#CC(Cl)=C(C)C: 43, 23
C=C([C@H](Br)C1CCC1)[C@H](N)O → Br.C=C(C=C1CCC1)C(N)O: 49, 21
CCC(C)CBr → Br.C=C(C)CC: 56, 19
N#CCC(NBr)C(=O)O → Br.N#CC/C=N\C(=O)O: 61, -4
C=C(S)/C=C(/C)Br → Br.C=C=CC(=C)S: 69, 30